Lowest calculated barriers found (gas phase, no zero-point energy; reactants and products apart; closed-shell steps only)

{
 "reactant": "C=C(CC)C1(N)C[SiH2]1",
 "reactions_kcal_mol": [
  {
   "product": "C=C(CC)C(=[NH2+])C[SiH2-]",
   "reaction_energy": 10,
   "barrier": 29,
   "error": 2,
   "type": "ring opening"
  },
  {
   "product": "CC[C@]1(C)[Si@@H]2C[C@]21N",
   "reaction_energy": -5,
   "barrier": 32,
   "error": 1
  },
  {
   "product": "C=C(CC)C(=N)[SiH2]C",
   "reaction_energy": -26,
   "barrier": 36,
   "error": 2
  },
  {
   "product": "CC[C@]1(C)N[C@@]12C[SiH2]2",
   "reaction_energy": 11,
   "barrier": 75,
   "error": 1
  }
 ]
}
{
 "reactant": "C=C1COC(N)(F)/C1=C\\SC",
 "reactions_kcal_mol": [
  {
   "product": "C=C1COC(=N)/C1=C\\SC.F",
   "reaction_energy": 6,
   "barrier": 32,
   "error": 1,
   "type": "loss of hydrogen fluoride"
  },
  {
   "product": "C=C(CO)/C(=C/SC)C(=N)F",
   "reaction_energy": 11,
   "barrier": 60,
   "error": 1
  },
  {
   "product": "CC1=C([C@H]2CS2)[C@@](N)(F)OC1",
   "reaction_energy": -6,
   "barrier": 69,
   "error": 1
  },
  {
   "product": "CC1=C([C@H]2CS2)[C@](N)(F)OC1",
   "reaction_energy": -6,
   "barrier": 71,
   "error": 1
  }
 ]
}
{
 "reactant": "B1CC=NC1.NSC1=C(Br)C1",
 "reactions_kcal_mol": [
  {
   "product": "NS[C@]1([C@H]2CBC=N2)C[C@@H]1Br",
   "reaction_energy": -48,
   "barrier": 17,
   "error": 1,
   "type": "addition"
  },
  {
   "product": "NS[C@]1([C@@H]2CBC=N2)C[C@@H]1Br",
   "reaction_energy": -49,
   "barrier": 21,
   "error": 1,
   "type": "addition"
  },
  {
   "product": "NS[C@H]1C[C@]1(Br)[C@@H]1CBC=N1",
   "reaction_energy": -47,
   "barrier": 22,
   "error": 1,
   "type": "addition"
  }
 ]
}
{
 "reactant": "C#C[C@](C)(SC)[C@H](P)Br",
 "reactions_kcal_mol": [
  {
   "product": "C=C=C(C)C(P)Br.C=S",
   "reaction_energy": 21,
   "barrier": 39,
   "error": 1
  },
  {
   "product": "C=C=C(C)SC.P=CBr",
   "reaction_energy": 19,
   "barrier": 46,
   "error": 1
  },
  {
   "product": "C[S+]1[C-]2CPC(Br)C21C",
   "reaction_energy": 13,
   "barrier": 47,
   "error": 2
  },
  {
   "product": "Br.C#CC(C)(C=P)SC",
   "reaction_energy": 18,
   "barrier": 49,
   "error": 2,
   "type": "loss of hydrogen bromide"
  }
 ]
}
{
 "reactant": "C[C@H]1CC[C@]2(CN=CC2=N)C1",
 "reactions_kcal_mol": [
  {
   "product": "C[C@H]1CC[C@]2(C=[NH+][CH-]C2=N)C1",
   "reaction_energy": 26,
   "barrier": 67,
   "error": 1,
   "type": "[1,2] hydrogen shift"
  },
  {
   "product": "C=[N+]=C/C([NH-])=C1\\CCC(C)C1",
   "reaction_energy": 64,
   "barrier": 75,
   "error": 2,
   "type": "ring opening"
  },
  {
   "product": "C[C@H]1CC[C@]2(CN[C]C2=N)C1",
   "reaction_energy": 32,
   "barrier": 80,
   "error": 1,
   "type": "[1,2] hydrogen shift"
  },
  {
   "product": "C=NC[C@@]1(C#N)CC[C@H](C)C1",
   "reaction_energy": 5,
   "barrier": 98,
   "error": 1
  }
 ]
}
{
 "reactant": "C#CC1=CCC1.CC(O)C#N",
 "reactions_kcal_mol": [
  {
   "product": "C[C@H](O)C1=N[C@@H]2CCC2=C=C1",
   "reaction_energy": -8,
   "barrier": 32,
   "error": 1,
   "type": "[4+2] cycloaddition"
  },
  {
   "product": "C#CC1=CC[C@H]1C(=N)[C@H](C)O",
   "reaction_energy": -14,
   "barrier": 33,
   "error": 1,
   "type": "addition"
  },
  {
   "product": "CC(C#N)OC=C=C1CCC1",
   "reaction_energy": -18,
   "barrier": 61,
   "error": 1,
   "type": "addition"
  }
 ]
}
{
 "reactant": "C=C1C=C=C(C)CS1",
 "reactions_kcal_mol": [
  {
   "product": "C=C1CSC2(C)C=C12",
   "reaction_energy": 15,
   "barrier": 47,
   "error": 1
  },
  {
   "product": "C=C=CC#CC.C=S",
   "reaction_energy": 41,
   "barrier": 50,
   "error": 1,
   "type": "retro-[4+2] cycloaddition"
  }
 ]
}
{
 "reactant": "CC(S)C#COC[SiH3]",
 "reactions_kcal_mol": [
  {
   "product": "C=[SiH2].CC(S)C=C=O",
   "reaction_energy": -2,
   "barrier": 38,
   "error": 1
  },
  {
   "product": "CC([S-])C=C=[O+]C[SiH3]",
   "reaction_energy": 40,
   "barrier": 48,
   "error": 2,
   "type": "[1,3] hydrogen shift"
  },
  {
   "product": "CC1S/C1=C/OC[SiH3]",
   "reaction_energy": -17,
   "barrier": 59,
   "error": 2
  },
  {
   "product": "CC(S)/C=[C-]/[O+]=C/[SiH3]",
   "reaction_energy": 36,
   "barrier": 63,
   "error": 1,
   "type": "[1,4] hydrogen shift"
  }
 ]
}
{
 "reactant": "C=CSN1CO1.ClC(Cl)=C1NN1",
 "reactions_kcal_mol": [
  {
   "product": "N=C1NCC(SN2CO2)C1(Cl)Cl",
   "reaction_energy": -93,
   "barrier": 22,
   "error": 1
  },
  {
   "product": "CC(SN1CO1)C(Cl)(Cl)C1=NN1",
   "reaction_energy": -27,
   "barrier": 27,
   "error": 1,
   "type": "addition"
  },
  {
   "product": "CC(SN1CO1)N1NC1=C(Cl)Cl",
   "reaction_energy": -24,
   "barrier": 43,
   "error": 1,
   "type": "addition"
  }
 ]
}
{
 "reactant": "CCN[C@]1([C@@H](C)Cl)CCCO1",
 "reactions_kcal_mol": [
  {
   "product": "CC/N=C(\\CCCO)C(C)Cl",
   "reaction_energy": 10,
   "barrier": 58,
   "error": 1
  },
  {
   "product": "CCN/C(CCCO)=C(/C)Cl",
   "reaction_energy": 13,
   "barrier": 61,
   "error": 1
  },
  {
   "product": "CCN/C(=C/CCO)C(C)Cl",
   "reaction_energy": 9,
   "barrier": 73,
   "error": 1
  },
  {
   "product": "C=CC[C@](O)(NCC)[C@@H](C)Cl",
   "reaction_energy": 11,
   "barrier": 88,
   "error": 1
  },
  {
   "product": "C.C=N[C@]1([C@@H](C)Cl)CCCO1",
   "reaction_energy": 16,
   "barrier": 90,
   "error": 2,
   "type": "loss of methane"
  },
  {
   "product": "CCCO/C(=N\\CC)C(C)Cl",
   "reaction_energy": 9,
   "barrier": 98,
   "error": 1
  }
 ]
}
{
 "reactant": "CNC(C)(F)NC(N)=O",
 "reactions_kcal_mol": [
  {
   "product": "CN/C(C)=N/C(N)=O.F",
   "reaction_energy": 6,
   "barrier": 27,
   "error": 1,
   "type": "loss of hydrogen fluoride"
  },
  {
   "product": "C/N=C(/C)F.N=C(N)O",
   "reaction_energy": 30,
   "barrier": 36,
   "error": 1
  },
  {
   "product": "CNC(C)(F)/N=C(\\N)O",
   "reaction_energy": 11,
   "barrier": 43,
   "error": 1,
   "type": "[1,3] hydrogen shift"
  },
  {
   "product": "CNC(C)(F)NC(=N)O",
   "reaction_energy": 16,
   "barrier": 52,
   "error": 1,
   "type": "[1,3] hydrogen shift"
  },
  {
   "product": "CNC(C)(F)N=C=O.N",
   "reaction_energy": 21,
   "barrier": 54,
   "error": 1,
   "type": "loss of ammonia"
  },
  {
   "product": "CN1[C@](C)(F)N[C@]1(N)O",
   "reaction_energy": 28,
   "barrier": 66,
   "error": 1
  }
 ]
}
{
 "reactant": "C=C1CN1C(=O)C(C)C",
 "reactions_kcal_mol": [
  {
   "product": "C#CC/N=C(\\O)C(C)C",
   "reaction_energy": 2,
   "barrier": 51,
   "error": 1
  },
  {
   "product": "CC(C)C(=O)CC1=NC1",
   "reaction_energy": 3,
   "barrier": 57,
   "error": 1,
   "type": "[1,3] shift of a group"
  },
  {
   "product": "C=C1[CH-]/[N+]1=C(\\O)C(C)C",
   "reaction_energy": 54,
   "barrier": 59,
   "error": 1,
   "type": "[1,4] hydrogen shift"
  },
  {
   "product": "C=C1CN1.CC(C)=C=O",
   "reaction_energy": 37,
   "barrier": 85,
   "error": 1
  }
 ]
}